Computed reactant, transition state and product (gas phase, no zero-point energy; from a machine-learned potential, ±2 kJ/mol)

C[C@@H]1CO[C@H](O)CS1 → CC(CO)SCC=O

18
reactant, positions in Å
C 0.945 -0.203 -2.260
C 1.030 0.337 -0.842
C 0.789 -0.772 0.177
O 0.609 -0.254 1.481
C -0.686 0.243 1.708
O -1.551 -0.777 2.142
C -1.336 0.832 0.463
S -0.136 1.712 -0.552
H 1.678 -0.999 -2.410
H 1.139 0.582 -2.987
H -0.048 -0.606 -2.457
H 2.016 0.762 -0.659
H -0.071 -1.381 -0.119
H 1.660 -1.425 0.217
H -0.558 1.003 2.481
H -1.165 -1.162 2.933
H -2.095 1.555 0.751
H -1.826 0.040 -0.100

18
transition state, 183 kJ/mol above the reactant
C -0.296 -0.324 2.424
C -0.696 -0.276 0.957
C 0.301 -1.036 0.110
O -0.109 -1.022 -1.258
C -0.011 0.456 -2.038
O 0.954 0.052 -2.823
C 0.294 1.494 -0.987
S -0.868 1.458 0.396
H 0.692 0.113 2.566
H -0.281 -1.355 2.780
H -1.000 0.236 3.034
H -1.673 -0.739 0.822
H 1.304 -0.613 0.209
H 0.333 -2.078 0.427
H -1.026 0.535 -2.440
H 0.730 -1.011 -2.061
H 1.330 1.405 -0.669
H 0.167 2.475 -1.445

18
product, +36 kJ/mol relative to the reactant
C 0.104 -0.159 2.176
C -0.711 -0.431 0.919
C 0.055 -1.352 -0.013
O -0.723 -1.654 -1.154
C 0.280 1.001 -2.090
O 1.228 0.355 -2.468
C 0.196 1.668 -0.744
S -1.279 1.114 0.143
H 1.014 0.392 1.935
H 0.394 -1.095 2.655
H -0.470 0.432 2.885
H -1.653 -0.918 1.183
H 1.003 -0.887 -0.295
H 0.287 -2.265 0.543
H -0.615 1.128 -2.720
H -0.127 -1.808 -1.891
H 1.110 1.510 -0.173
H 0.053 2.739 -0.890

Bond lengths, start to saddle to product (Å; atoms in order): O4–C5 1.41, 1.67, 2.99; O6–H16 0.96, 1.33, 2.62; O4–H16 2.47, 1.16, 0.96